[R]C=C with dimethylamine (addition): calculated barriers against R (gas phase, electronic energies; relative to separate molecules; lowest routes found; from a machine-learned potential, ±0.5 kcal/mol)

R = methylthio: C=CSC.CNC → CSC(C)N(C)C

barrier, kcal/mol
C=COC(C)=O.CNC → CC(=O)OC(C)N(C)C: 41.1
C=CCC.CNC → CCC(C)N(C)C: 47.1
C=CSC.CNC → CSC(C)N(C)C: 47.4
C=Cc1ccc(F)cc1.CNC → CC(c1ccc(F)cc1)N(C)C: 47.7
C=CC=C.CNC → C=CC(C)N(C)C: 49.1
C=CCCO.CNC → CC(CCO)N(C)C: 52.1